Lowest calculated barriers found (gas phase, no zero-point energy; products apart; ±0.7 kcal/mol)

**C=C(C#COC)N(C)C=S**

| product | barrier (kcal/mol) | reaction energy (kcal/mol) |
|---|---|---|
| C=C=C=C(OC)S/C=N/C | 35.8 | +10.2 |
| C=C(C(C)=C=O)N(C)C=S | 62.6 | -39.4 |
| C#CC#COC.C/N=C\S | 73.4 | +44.8 |